Easiest reactions found, calculated (gas phase, no zero-point energy)

reaction, reaction energy, barrier (kcal/mol)
c1c[nH]c(C2CC2)c1 >> C1=CC(C2CC2)=NC1  11.2 ± 0.6  48.3 ± 0.6
c1c[nH]c(C2CC2)c1 >> C1=CC(C2CC2)N=C1  16.3 ± 0.6  48.4 ± 0.6
c1c[nH]c(C2CC2)c1 >> C=CCc1ccc[nH]1  -5.9 ± 0.6  62.5 ± 2.1
c1c[nH]c(C2CC2)c1 >> C/C=C/c1ccc[nH]1  -10.9 ± 0.6  62.6 ± 2.1
c1c[nH]c(C2CC2)c1 >> C=C/C=C1\CC=CN1  10.5 ± 0.6  75.6 ± 0.6
c1c[nH]c(C2CC2)c1 >> C1=CC2CCC=C1N2  43.0 ± 0.6  79.9 ± 0.6
c1c[nH]c(C2CC2)c1 >> C1=C[C@@]2(NC1)[C@@H]1C[C@@H]12  45.8 ± 0.6  93.1 ± 0.6